Computed reactions and their energies (electronic energies, gas phase)

# C#CC1C=C(OC)OC1=O

| product | reaction energy (kcal/mol) | kind |
|---|---|---|
| C#C/C(C=O)=C/C(=O)OC | -0.8 ± 0.4 |  |
| C#CC(=C=O)CC(=O)OC | -2.3 ± 0.4 |  |
| C#C[C@H]1C(=O)OC(=O)[C@@H]1C | -33.5 ± 0.4 | [1,3] shift of a group |


# C=C(/C=C/C1CCC1)NC(C)=O

| product | reaction energy (kcal/mol) | kind |
|---|---|---|
| C=C(/C=C/C1CCC1)/N=C(\C)O | 9.5 ± 0.8 | [1,3] hydrogen shift |
| CC(=O)/N=C1\CC1CC1CCC1 | 28.1 ± 0.8 |  |